Loss of isocyanic acid: 7 computed examples (gas phase, no zero-point energy; closed-shell steps only; machine-learned potential, ±0.6 kcal/mol)

(barrier; kcal/mol)
N#COC(O)=C1CC1 | N=C=O.O=C=C1CC1 | 26.2
C[C@H]1CC[C@@](Cl)(OC#N)[C@@H]1Cl | CC1CCC(Cl)=C1Cl.N=C=O | 31.5
C[C@H]1CC[C@@](Cl)(OC#N)[C@@H]1Cl | C[C@H]1CC=C(Cl)[C@@H]1Cl.N=C=O | 34.8
NC(=O)n1cnc(=O)s1 | N=C=O.O=c1[nH]cns1 | 54.8
CN(CC(N)=O)N=O | N=C=O.[CH2-]/[N+](C)=N\O | 54.9
NC(=O)n1cnc(=O)s1 | N=C=O.O=c1nc[nH]s1 | 56.5
CC(CF)C(=N)O | CCCF.N=C=O | 85.1